Isomers, calculated energies in kJ/mol (gas phase, electronic energies; best shapes found; ±2 kJ/mol)

CC1(CO)CNCS1  0
C=NCC(C)(S)CO  57
C/C(=C/O)CNCS  58
C/C(=C\NCS)CO  69
C/C(=C\O)CNCS  85
C=NCSC(C)CO  89
C=C(CO)CNCS  95